Calculated reactions, lowest barriers found (electronic energies, gas phase; reactants and products apart; closed-shell steps only; from a machine-learned potential)

**C/C=C1\OCCN1CC**

| product | barrier (kcal/mol) | reaction energy (kcal/mol) | kind |
|---|---|---|---|
| C=C.CCC1=NCCO1 | 49.9 ± 0.6 | +8.6 ± 0.6 | loss of ethylene |
| C/C=C1/NCCO1.C=C | 76.8 ± 0.6 | +23.0 ± 0.6 | loss of ethylene |


**C=C=C=C(CC)NN**

| product | barrier (kcal/mol) | reaction energy (kcal/mol) | kind |
|---|---|---|---|
| CC#C/C(CC)=N/N | 46.7 ± 0.6 | -16.6 ± 0.6 | [1,5] hydrogen shift |
| C=C=C/C(CC)=N/N | 47.0 ± 0.6 | -17.1 ± 0.6 | [1,3] hydrogen shift |


**C=COC(F)=S.ClCC1=CON1**

| product | barrier (kcal/mol) | reaction energy (kcal/mol) | kind |
|---|---|---|---|
| C[C@@H](OC(F)=S)[C@H]1ON=C1CCl | 22.8 ± 0.8 | -43.6 ± 0.8 | addition |


**CN(O)C(O)(Cl)C[SiH3]**

| product | barrier (kcal/mol) | reaction energy (kcal/mol) | kind |
|---|---|---|---|
| CN(O)C(=O)C[SiH3].Cl | 10.2 ± 0.6 | -2.4 ± 0.6 | loss of hydrogen chloride |
| CN1O[SiH2]CC1(O)Cl.[H][H] | 44.2 ± 0.6 | -3.9 ± 0.6 | loss of hydrogen |
| C=C(Cl)N(C)O.O[SiH3] | 45.3 ± 0.6 | +2.6 ± 0.6 |  |
| C=NC(O)(Cl)C[SiH3].O | 60.6 ± 0.6 | -18.6 ± 0.6 | loss of water |
| CNO.O=C(Cl)C[SiH3] | 68.0 ± 0.6 | +8.9 ± 0.6 |  |


**CCC1=NCNC1O**

| product | barrier (kcal/mol) | reaction energy (kcal/mol) | kind |
|---|---|---|---|
| CC/C(C=O)=N/CN | 39.5 ± 0.6 | +15.0 ± 0.6 |  |
| CCC1=NCN=C1.O | 49.2 ± 0.6 | +3.5 ± 0.6 | loss of water |
| C=NC(CC)C(=N)O | 64.1 ± 0.6 | +3.1 ± 0.6 |  |
| CC[C@@]12NCN[C@@H]1O2 | 72.3 ± 0.6 | +17.8 ± 0.6 |  |
| CC/C=N/CNC=O | 80.9 ± 0.6 | -1.8 ± 0.6 |  |
| C=NC(O)(C=N)CC | 82.4 ± 0.6 | +11.8 ± 0.6 |  |
| CC/C=N/C/N=C\O | 82.9 ± 0.6 | +7.3 ± 0.6 |  |
| C=NC(O)C(=N)CC | 93.1 ± 0.6 | +11.2 ± 0.6 |  |


**C[C@@H]1CC[C@H](O)C[C@H]1C**

| product | barrier (kcal/mol) | reaction energy (kcal/mol) | kind |
|---|---|---|---|
| C[C@@H]1C=CCC[C@H]1C.O | 72.3 ± 0.4 | +13.3 ± 0.4 | loss of water |
| CC(C)C(C)CCC=O | 91.7 ± 0.4 | +13.2 ± 0.4 |  |
| CC[C@@H](C)[C@H](C)CC=O | 92.0 ± 0.4 | +13.4 ± 0.4 |  |


**C[C@@H](NO)[C@H](N)OCN**

| product | barrier (kcal/mol) | reaction energy (kcal/mol) | kind |
|---|---|---|---|
| C=N.C[C@@H](NO)[C@H](N)O | 61.1 ± 0.6 | +17.2 ± 0.6 |  |


**OC[CH+]c1ccncc1**

| product | barrier (kcal/mol) | reaction energy (kcal/mol) | kind |
|---|---|---|---|
| [OH+]=CCc1ccncc1 | 35.3 ± 0.7 | -15.8 ± 0.6 |  |
| [OH2+]/C=C\c1ccncc1 | 46.0 ± 0.7 | +6.5 ± 0.6 | [1,2] hydrogen shift |
| C=[O+]Cc1ccncc1 | 69.8 ± 0.6 | +0.9 ± 0.6 |  |


**CC1=C=CS[SiH2]C1O**

| product | barrier (kcal/mol) | reaction energy (kcal/mol) | kind |
|---|---|---|---|
| CC1(C=O)C=CS[SiH2]1 | 27.2 ± 0.8 | -39.4 ± 0.6 |  |
| CC#CCS[SiH2]C=O | 40.8 ± 0.6 | +1.1 ± 0.6 |  |
| C#C[C@@H](C)[C@@H](O)[SiH]=S | 46.4 ± 0.6 | -3.9 ± 0.6 |  |
| C#C/C(C)=C/O.[SiH2]=S | 51.9 ± 0.6 | +21.6 ± 0.6 | retro-[4+2] cycloaddition |
| CC(=C/O)/C=C/[S+]=[SiH-] | 60.7 ± 0.6 | -2.2 ± 0.6 |  |
| CC(=C=C=S)C(O)[SiH3] | 69.7 ± 0.6 | +19.6 ± 0.6 |  |


**C=CC(CN)N/C=C\CO**

| product | barrier (kcal/mol) | reaction energy (kcal/mol) | kind |
|---|---|---|---|
| N=CC(CO)C/C=C/CN | 36.5 ± 0.7 | -7.3 ± 0.7 | [3,3] sigmatropic shift |
| C=C/C=N/C(C=C)CN.O | 38.7 ± 0.7 | +5.4 ± 0.7 | loss of water |
| C[C@@H]1NC[C@@H]1N/C=C\CO | 76.7 ± 0.7 | +6.3 ± 0.7 |  |
| C=C[C@@H](CN)NC[C@@H]1CO1 | 77.2 ± 0.7 | +14.6 ± 0.7 |  |
| C[C@@H]1[C@@H](CO)C=N[C@@H]1CN | 81.2 ± 0.7 | -23.5 ± 0.7 |  |
| C=C=CNC(C=C)CN.O | 84.3 ± 0.7 | +27.5 ± 0.7 | loss of water |


**C[S+]1C[BH-]1B(O)O**

| product | barrier (kcal/mol) | reaction energy (kcal/mol) | kind |
|---|---|---|---|
| C[BH-]1C[S+]1B(O)O | 103.7 ± 0.5 | -23.6 ± 0.5 |  |


**N#CN(CO)C(=N)F**

| product | barrier (kcal/mol) | reaction energy (kcal/mol) | kind |
|---|---|---|---|
| C=O.N#C/N=C(/N)F | 22.8 ± 0.6 | +12.7 ± 0.6 | loss of formaldehyde |
| C=O.N=C=NC(=N)F | 43.4 ± 0.6 | +28.6 ± 0.6 | loss of formaldehyde |
| C=O.N#CNC(=N)F | 54.2 ± 0.6 | +21.0 ± 0.6 | loss of formaldehyde |
| N#C/N=C(\F)NCO | 56.1 ± 0.6 | -6.4 ± 0.6 | [1,3] shift of a group |
| F.N#CN(C#N)CO | 66.6 ± 0.6 | +20.8 ± 0.6 | loss of hydrogen fluoride |